Computed barriers for different R in [R]C(C)CO (gas phase, electronic energies; closed-shell steps only; lowest routes found; from a machine-learned potential)

R = fluoromethyl: CC(CO)CF → CCC(O)CF

barrier, reaction energy (kJ/mol)
carboxy: 456 ± 1, -1 ± 1
fluoro: 465 ± 2, -30 ± 1
methylthio: 447 ± 2, -7 ± 2
2-hydroxyethyl: 442 ± 2, -7 ± 1
trifluoromethoxy: 467 ± 3, -25 ± 3
methyl: 432 ± 1, -10 ± 1
methoxycarbonyl: 454 ± 1, -2 ± 1
trifluoromethyl: 480 ± 3, -2 ± 2
dimethylphosphino: 445 ± 2, 0 ± 2
fluoromethyl: 443 ± 2, -10 ± 2
aminomethyl: 423 ± 2, -14 ± 2
allyl: 436 ± 1, -16 ± 1
difluoromethyl: 452 ± 2, -6 ± 2